Easiest reactions found, calculated (electronic energies, gas phase; reactants and products apart; closed-shell steps only)

Reactions of NCCC1=CCN1
→ C=CC(=N)CCN: reaction energy -83 ± 2 kJ/mol; barrier 130 ± 2 kJ/mol  (ring opening)
→ C=C1CCN1.C=N: reaction energy +78 ± 2 kJ/mol; barrier 205 ± 2 kJ/mol
→ NC/C=C1/[CH-]C[NH2+]1: reaction energy +186 ± 2 kJ/mol; barrier 335 ± 2 kJ/mol  ([1,3] hydrogen shift)

Reactions of COC/C=C(/C=O)CCl
→ C=C(C=O)/C=C/OC.Cl: reaction energy +47 ± 3 kJ/mol; barrier 193 ± 3 kJ/mol  (loss of hydrogen chloride)
→ COCC1OC=C1CCl: reaction energy +105 ± 3 kJ/mol; barrier 211 ± 3 kJ/mol  (ring closure (ring of 4))
→ C=CC(C=O)CCl.C=O: reaction energy +58 ± 3 kJ/mol; barrier 227 ± 3 kJ/mol  (loss of formaldehyde)

Reactions of CC[Si@@H]1CC[C@@H](O)CC1
→ CC[SiH]1CC=CCC1.O: reaction energy +56 ± 3 kJ/mol; barrier 299 ± 3 kJ/mol  (loss of water)
→ CC[SiH](CC)CCC=O: reaction energy +41 ± 3 kJ/mol; barrier 375 ± 3 kJ/mol
→ CC[Si@@]12CC[C@@H]1CC2.O: reaction energy +132 ± 3 kJ/mol; barrier 379 ± 3 kJ/mol  (loss of water)
→ CC/[SiH]=C/CC(O)CC: reaction energy +181 ± 3 kJ/mol; barrier 406 ± 3 kJ/mol

Reactions of C=C(Br)C(N)=O.NC1=CCP1N
→ C[C@](Br)(C(N)=O)[C@H]1CP(N)C1=N: reaction energy -123 ± 4 kJ/mol; barrier 122 ± 4 kJ/mol  (addition)
→ C[C@](Br)(C(N)=O)[C@@H]1CP(N)C1=N: reaction energy -118 ± 4 kJ/mol; barrier 175 ± 4 kJ/mol  (addition)
→ NC1=CC(C/C(Br)=C(/N)O)P1N: reaction energy -16 ± 4 kJ/mol; barrier 230 ± 4 kJ/mol  (addition)
→ CC(Br)(NP1CC=C1N)C(N)=O: reaction energy -102 ± 4 kJ/mol; barrier 264 ± 4 kJ/mol  (addition)

Reactions of CS/N=C/C1(F)CCCCO1
→ CS/N=C/C1=CCCCO1.F: reaction energy +63 ± 3 kJ/mol; barrier 211 ± 3 kJ/mol  (loss of hydrogen fluoride)
→ CSN=C=C1CCCCO1.F: reaction energy +143 ± 3 kJ/mol; barrier 262 ± 3 kJ/mol  (loss of hydrogen fluoride)
→ CSN/C=C(/F)CCCC=O: reaction energy +68 ± 3 kJ/mol; barrier 263 ± 3 kJ/mol
→ CS/N=C/C(=O)CCCCF: reaction energy +25 ± 3 kJ/mol; barrier 315 ± 3 kJ/mol
→ C=CCCC(O)(F)/C=N/SC: reaction energy +45 ± 3 kJ/mol; barrier 346 ± 3 kJ/mol
→ CS/N=C/C(F)=C/CCCO: reaction energy +83 ± 3 kJ/mol; barrier 358 ± 3 kJ/mol

Reactions of C=C(C)/C(CC)=C(/C)[SiH3]
→ CCC1=C(C)CC1(C)[SiH3]: reaction energy +16 ± 3 kJ/mol; barrier 152 ± 3 kJ/mol  (ring closure (ring of 4))

Reactions of C=C=C1[C@@H]2CO[C@H]12
→ CC#CC1C=CO1: reaction energy -86 ± 1 kJ/mol; barrier 232 ± 1 kJ/mol
→ C=C=C1C=C1.C=O: reaction energy +105 ± 1 kJ/mol; barrier 249 ± 9 kJ/mol  (retro-[2+2] cycloaddition)
→ C#CC1=CC1CO: reaction energy -12 ± 1 kJ/mol; barrier 251 ± 1 kJ/mol
→ C=CC1=CC1C=O: reaction energy -138 ± 1 kJ/mol; barrier 285 ± 1 kJ/mol

Reactions of C=C=C(N=C)C(=C)CC
→ C=NC1=C(CC)CC1=C: reaction energy -37 ± 3 kJ/mol; barrier 140 ± 3 kJ/mol  (ring closure (ring of 4))
→ C#C/C(=N\C)C(=C)CC: reaction energy -12 ± 3 kJ/mol; barrier 161 ± 3 kJ/mol  ([1,5] hydrogen shift)
→ C=C(CC)C1=NCC=C1: reaction energy -172 ± 3 kJ/mol; barrier 278 ± 3 kJ/mol
→ C=C=CC.C=NC#CC: reaction energy +168 ± 3 kJ/mol; barrier 308 ± 3 kJ/mol
→ C=C1CCC(=C)C1=NC: reaction energy -124 ± 3 kJ/mol; barrier 345 ± 9 kJ/mol